Calculated reactions, lowest barriers found (gas phase, electronic energies; products apart; from a machine-learned potential)

Start: CC/C(C=N)=C\N

| product | reaction energy (eV) | barrier (eV) |
|---|---|---|
| CCC1=CNC1N | 1.01 ± 0.02 | 1.74 ± 0.02 |
| C.C=C(C=N)C=N | 0.99 ± 0.02 | 3.17 ± 0.02 |
| C#N.CC/C=C/N | 0.78 ± 0.02 | 3.45 ± 0.02 |
| N=CC1(CN)CC1 | 0.65 ± 0.02 | 3.75 ± 0.09 |